Lowest calculated barriers found (gas phase, electronic energies; products apart; machine-learned potential, ±0.6 kcal/mol)

Start: C=COC(=S)OC(C)N
→ C=CN.C=COC(=O)S: Ea = 26.9 kcal/mol, reaction energy 13.6 kcal/mol
→ C=COC(O)=S.CC=N: Ea = 30.2 kcal/mol, reaction energy 16.7 kcal/mol
→ C=CN.C=COC(O)=S: Ea = 32.2 kcal/mol, reaction energy 19.7 kcal/mol
→ C=CO.CC1NC(=S)O1: Ea = 62.3 kcal/mol, reaction energy 21.3 kcal/mol
→ CC(N)OC(=S)CC=O: Ea = 65.1 kcal/mol, reaction energy -9.6 kcal/mol  ([1,3] shift of a group)